Computed reactions, easiest found (electronic energies, gas phase; reactants and products apart; closed-shell steps only; machine-learned potential)

Start: N#CN=C=C1[C@H]2C[C@@]12N
* C=C(N)C=C=C=NC#N, ΔE = -1.42 ± 0.03 eV, Ea = 1.15 ± 0.03 eV
* C=CC(N)=C=C=NC#N, ΔE = -1.66 ± 0.03 eV, Ea = 1.42 ± 0.03 eV
* N#C/N=C/C1=C(N)C=C1, ΔE = -1.36 ± 0.03 eV, Ea = 2.62 ± 0.03 eV
* N#CN=C=C1CCC1=N, ΔE = -1.57 ± 0.03 eV, Ea = 2.62 ± 0.03 eV
* CC1C(=N)C1=C=NC#N, ΔE = -0.65 ± 0.03 eV, Ea = 4.10 ± 0.03 eV

Start: CC#CC1(Cl)CS1
* CC#C[C-]1C[S+]1Cl, ΔE = 1.41 ± 0.02 eV, Ea = 2.12 ± 0.02 eV
* CC#CC(=S)CCl, ΔE = -0.23 ± 0.02 eV, Ea = 2.14 ± 0.02 eV
* C=C=C=C1CS1.Cl, ΔE = 1.27 ± 0.02 eV, Ea = 2.33 ± 0.02 eV
* C=C=C=C(Cl)CS, ΔE = 0.36 ± 0.02 eV, Ea = 2.34 ± 0.02 eV
* CC1=C(Cl)C12CS2, ΔE = 0.79 ± 0.02 eV, Ea = 2.68 ± 0.09 eV

Start: FC(F)(F)C1CSCS1
* [CH2-][S+]1SCC1C(F)(F)F, ΔE = 2.00 ± 0.03 eV, Ea = 3.01 ± 0.09 eV
* C=S.FC(F)(F)C1CS1, ΔE = 1.82 ± 0.03 eV, Ea = 3.26 ± 0.09 eV
* C=C(SCS)C(F)(F)F, ΔE = 0.90 ± 0.03 eV, Ea = 3.32 ± 0.03 eV
* F.FC(F)=C1CSCS1, ΔE = 1.30 ± 0.03 eV, Ea = 3.37 ± 0.03 eV
* FC1CSCSC1(F)F, ΔE = 0.53 ± 0.03 eV, Ea = 3.48 ± 0.03 eV
* FC(F)(F)/C=C\SCS, ΔE = 0.90 ± 0.03 eV, Ea = 3.52 ± 0.03 eV

Start: ClC1=NCO[C]1.FC(F)Br
* FC(F)(Br)C1OCN=C1Cl, ΔE = -2.66 ± 0.03 eV, Ea = 0.79 ± 0.03 eV
* F[C@H](Br)[C@@]1(F)OCN=C1Cl, ΔE = -2.70 ± 0.03 eV, Ea = 2.15 ± 0.03 eV

Start: C[C@H]1OC[C@@H]2[C@H](Cl)[C@]12C
* CC1=C(C)C(Cl)CCO1, ΔE = -0.78 ± 0.03 eV, Ea = 2.97 ± 0.09 eV

Start: CC(C)(O)C#CN
* CC(C)=C=C=N.O, ΔE = 0.51 ± 0.02 eV, Ea = 2.55 ± 0.02 eV
* CC(C)=C=C(N)O, ΔE = -0.25 ± 0.02 eV, Ea = 2.59 ± 0.02 eV
* C=C(C)C#CN.O, ΔE = 0.55 ± 0.02 eV, Ea = 2.90 ± 0.02 eV
* C#CN.CC(C)=O, ΔE = 0.50 ± 0.02 eV, Ea = 2.94 ± 0.02 eV
* CC(C)(O)C=C=N, ΔE = -0.57 ± 0.02 eV, Ea = 3.26 ± 0.02 eV
* CC1(C)O/C1=C/N, ΔE = 0.16 ± 0.02 eV, Ea = 3.38 ± 0.02 eV
* C.CC(=O)C#CN, ΔE = 0.26 ± 0.02 eV, Ea = 3.85 ± 0.02 eV